Isomers, calculated energies in eV (electronic energies, gas phase; best shapes found; machine-learned potential, ±0.03 eV)

CNC1=N[SH+][BH-](Cl)C1  0.00
CNC1=N[S+](Cl)[BH2-]C1  1.18
CNC1C[BH-](Cl)[S+]=N1  1.22
C/N=C1\C[BH2-][S+](Cl)N1  1.56

C=C(Cl)C1=CC(C)(F)CO1  0.00
C=C(Cl)/C=C1/OCC1(C)F  0.93
C=C(Cl)C#CC(C)(F)CO  1.32
CC(Cl)=C=C1CC1(F)CO  2.13
CC(Cl)=C=C1[C@H](O)[C@]1(C)F  2.15

CSC(=O)C(=S)C=O  0.00
COC(=S)C(=S)C=O  0.53
CO/C(S)=C1\SC1=O  1.15

C=C/C=C(/N)OB(O)O  0.00
NC(=O)/C=C\CB(O)O  0.07
N=C(O)/C=C\CB(O)O  0.59
N/C(O)=C/C=C\B(O)O  0.96
NC(O)=C=CCB(O)O  2.02

CC[C@H]1CSC[C@H](C)[C@H]1F  0.00
CC[C@H]1CSC[C@@]1(F)CC  0.02
C/C=C(\F)C(CC)CSC  0.89

C/C(N)=C/N=C(\C)O  0.00
C[C@H]1C=N[C@](C)(O)N1  0.05
C=C(O)/N=C\C(C)N  0.95